Easiest calculated reactions found for COC, by partner (gas phase, no zero-point energy; reactants and products apart; closed-shell steps only; from a machine-learned potential)

formaldehyde oxide: C=O.C[O+](C)[O-], barrier 16.9 ± 0.3 kcal/mol, ΔE +4.0 ± 0.2 kcal/mol
ozone: COCOOO, barrier 19.7 ± 2.0 kcal/mol, ΔE -50.7 ± 0.2 kcal/mol
hydrazoic acid: C[O+](C)[NH-].N#N, barrier 39.1 ± 0.5 kcal/mol, ΔE +27.8 ± 0.5 kcal/mol
diazomethane: C/N=N\COC, barrier 43.3 ± 2.0 kcal/mol, ΔE -10.4 ± 0.4 kcal/mol
hydroxyborane: COCBO.[H][H], barrier 44.9 ± 0.3 kcal/mol, ΔE +0.1 ± 0.3 kcal/mol
hydrogen bromide: CBr.CO, barrier 45.1 ± 0.3 kcal/mol, ΔE -5.7 ± 0.3 kcal/mol
nitrone: COCCN(C)O, barrier 45.6 ± 0.5 kcal/mol, ΔE -22.4 ± 0.5 kcal/mol
formonitrile oxide: COC/C=N\O, barrier 50.0 ± 0.5 kcal/mol, ΔE -34.4 ± 0.4 kcal/mol
1,3-butadiene: C/C=C\CCOC, barrier 52.9 ± 2.0 kcal/mol, ΔE -23.3 ± 0.3 kcal/mol
isoprene: C/C=C(/C)CCOC, barrier 53.2 ± 2.0 kcal/mol, ΔE -23.0 ± 0.3 kcal/mol
hydrogen chloride: CCl.CO, barrier 55.3 ± 0.3 kcal/mol, ΔE -3.1 ± 0.3 kcal/mol
1-methoxybutadiene: C/C=C\C(COC)OC, barrier 55.4 ± 0.4 kcal/mol, ΔE -18.5 ± 0.4 kcal/mol
methylenetrimethylphosphorane: CCP(C)(C)(C)OC, barrier 63.0 ± 0.6 kcal/mol, ΔE -29.8 ± 0.6 kcal/mol
boron trifluoride: COCB(F)F.F, barrier 64.1 ± 0.5 kcal/mol, ΔE +33.0 ± 0.5 kcal/mol
performic acid: COC(OC)OO, barrier 67.0 ± 0.3 kcal/mol, ΔE -1.3 ± 0.3 kcal/mol
vinyl alcohol: COCCCO, barrier 67.1 ± 2.0 kcal/mol, ΔE -22.4 ± 0.2 kcal/mol
silane: C.CO[SiH3], barrier 67.9 ± 0.3 kcal/mol, ΔE -42.1 ± 0.3 kcal/mol
methanethiol: CO.CSC, barrier 67.9 ± 0.3 kcal/mol, ΔE -8.7 ± 0.3 kcal/mol
formic acid: CO.COC=O, barrier 68.1 ± 0.3 kcal/mol, ΔE +0.5 ± 0.2 kcal/mol
dimethylamine: CN(C)C.CO, barrier 70.2 ± 0.5 kcal/mol, ΔE -5.8 ± 0.4 kcal/mol
acetic acid: COC(C)(O)OC, barrier 73.5 ± 0.3 kcal/mol, ΔE +1.8 ± 0.3 kcal/mol
N,N-dimethylvinylamine: COCC(C)N(C)C, barrier 75.1 ± 0.6 kcal/mol, ΔE -20.1 ± 0.6 kcal/mol
ethanol: CCOC.CO, barrier 76.2 ± 0.2 kcal/mol, ΔE -0.1 ± 0.2 kcal/mol
hydrogen cyanide: C/N=C\OC, barrier 76.3 ± 0.4 kcal/mol, ΔE -13.8 ± 0.4 kcal/mol
water: CO.CO, barrier 79.4 ± 0.2 kcal/mol, ΔE +5.0 ± 0.2 kcal/mol
ammonia: CN.CO, barrier 80.2 ± 0.3 kcal/mol, ΔE +1.2 ± 0.3 kcal/mol
phosphine: COCP.[H][H], barrier 84.1 ± 2.0 kcal/mol, ΔE +12.5 ± 0.3 kcal/mol
methanol: C.C=O.CO, barrier 88.4 ± 0.2 kcal/mol, ΔE +3.8 ± 0.2 kcal/mol
trimethylphosphine: CCP(C)C.CO, barrier 96.5 ± 0.5 kcal/mol, ΔE -8.2 ± 0.5 kcal/mol
trimethylamine: CCN(C)C.CO, barrier 97.9 ± 2.1 kcal/mol, ΔE -10.1 ± 0.5 kcal/mol